Calculated reactions and barriers (gas phase, electronic energies; products apart)

CS[C@@:3]1([NH2:4])[C@@H](C)O[N:2]1C=[CH2:1] → CS[C:3](C(C)O/[N:2]=C\[CH3:1])=[NH:4] (rearrangement): broken N2–C3, N4–H5; formed C1–H5; ΔE -95 ± 3 kJ/mol, barrier 103 ± 3 kJ/mol

C=C[N:1]1O[C@H](C)[C@:2]1(N)SC → C=C[N-:1]OC(C)[C:2](=[NH2+])SC (ring opening): broken N1–C2; ΔE 130 ± 9 kJ/mol, barrier 145 ± 9 kJ/mol

CS[C@:4]1(N)[N:2](C=[CH2:1])O[C@@H:3]1C → CS/[C:4](N)=[C:3](/C)O/[N:2]=C\[CH3:1] (rearrangement): broken N2–C4, C3–H5; formed C1–H5; ΔE -58 ± 3 kJ/mol, barrier 172 ± 3 kJ/mol

C=CN1O[C@H](C)[C@:1]1([NH2:2])[S:3]C → C=CN1OC(C)[C:1]1=[NH:2].C[SH:3] (loss of methanethiol): broken C1–S3, N2–H4; formed S3–H4; ΔE 61 ± 3 kJ/mol, barrier 189 ± 3 kJ/mol